Retro-[4+2] cycloaddition: 6 computed examples (electronic energies, gas phase; products apart; closed-shell steps only; ±3 kJ/mol)

(barrier, reaction energy; kJ/mol)
- ClC1=CNN=CC1 → C#N.C=C(Cl)C=N: 172, 36
- CC1=C2C(=S)C(=O)OC12F → CC1=C(F)C1=C=S.O=C=O: 120, -3
- ClC1=C=CCCS1 → C=CC#CCl.C=S: 189, 136
- CC12C=C(C=N1)OC(=O)O2 → CC1=CC(=O)C=N1.O=C=O: 23, -328
- CC(=O)N1C=CNCO1 → C=O.CC(=O)/N=C\C=N: 115, -2
- ClCC1=C2NC2OCN1 → C=O.N=C(CCl)C1=CN1: 235, 146